Calculated reaction energies (gas phase, no zero-point energy; reactants and products apart; ±3 kJ/mol)

reaction, reaction energy (kJ/mol)
C[C@@]1(S)SC[C@@H](S)[C@H]1O -> CC(=S)[C@H](O)[C@H](S)CS | 62
C[C@@]1(S)SC[C@@H](S)[C@H]1O -> CS[C@@](C)(S)[C@H](O)C=S | 75
C[C@@]1(S)SC[C@@H](S)[C@H]1O -> CC(S)(CO)SCC=S | 86
C=C(N=O)OC.N=NC(F)CO -> COC(C)(N=O)N/N=C(\F)CO | -131
CO[C@@H](C)[C@@](C)(O)SC -> COC(C)C(C)=O.CS | 49
CO[C@@H](C)[C@@](C)(O)SC -> C.COC(C)C(=O)SC | 5